Calculated reactions and barriers (electronic energies, gas phase; products apart; machine-learned potential, ±1.2 kJ/mol)

O=[CH:2]C[BH2:1] → [O+]#[C:2]C[BH3-:1] ([1,3] hydrogen shift): broken C2–H3; formed B1–H3; Ea = 107 kJ/mol; ΔE = 73 kJ/mol

B[CH2:1]C=[O:2] → B/[CH:1]=C\[OH:2] ([1,3] hydrogen shift): broken C1–H3; formed O2–H3; Ea = 191 kJ/mol; ΔE = -7 kJ/mol

O=[CH:3][CH2:2][BH2:1] → O=[CH2:3].[BH:1]=[CH2:2] (loss of formaldehyde): broken B1–H4, C2–C3; formed C3–H4; Ea = 199 kJ/mol; ΔE = 189 kJ/mol